Easiest reactions found, calculated (electronic energies, gas phase; reactants and products apart; closed-shell steps only; machine-learned potential)

From C=C(C)C(O)S.O=CN=O
→ C=C(C[C@H](O)N=O)[C@@H](O)S: barrier 24.7 ± 2.1 kcal/mol, energy change -20.6 ± 2.1 kcal/mol
→ CC(C)(ON=C=O)C(O)S: barrier 27.7 ± 2.1 kcal/mol, energy change -38.9 ± 2.1 kcal/mol
→ C=C(COCN=O)C(O)S: barrier 38.8 ± 2.1 kcal/mol, energy change -5.4 ± 2.1 kcal/mol

From NC(O)OCC(=O)Cl
→ Cl.O=C1COC(O)N1: barrier 21.0 ± 0.6 kcal/mol, energy change -4.3 ± 0.6 kcal/mol
→ NC=O.O=C(Cl)CO: barrier 31.7 ± 0.6 kcal/mol, energy change 0.0 ± 0.6 kcal/mol
→ N=COCC(=O)Cl.O: barrier 54.6 ± 0.6 kcal/mol, energy change 10.8 ± 0.6 kcal/mol
→ Cl.NC(O)OC=C=O: barrier 58.3 ± 0.6 kcal/mol, energy change 37.0 ± 0.6 kcal/mol

From BN(C)CC
→ CCN1BC1.[H][H]: barrier 71.4 ± 0.3 kcal/mol, energy change 53.2 ± 0.4 kcal/mol
→ CN1BCC1.[H][H]: barrier 71.8 ± 0.3 kcal/mol, energy change 32.6 ± 0.4 kcal/mol
→ CC1BN1C.[H][H]: barrier 73.2 ± 0.4 kcal/mol, energy change 53.6 ± 0.3 kcal/mol
→ C[NH+]1[BH2-]CC1: barrier 89.0 ± 0.3 kcal/mol, energy change 23.9 ± 0.3 kcal/mol
→ BNC.C=C: barrier 94.8 ± 0.4 kcal/mol, energy change 21.4 ± 0.3 kcal/mol